[R]CN=C=S: calculated barriers for 17 substituents R (gas phase, electronic energies; closed-shell steps only; lowest routes found; from a machine-learned potential)

R = silyl: [SiH3]CN=C=S → [SiH3]C1N=C1S

| R | barrier (kcal/mol) | reaction energy (kcal/mol) |
|---|---|---|
| silyl | 85.4 ± 0.3 | 36.9 ± 0.3 |
| methoxycarbonyl | 86.0 ± 0.6 | 34.0 ± 0.6 |
| cyano | 86.2 ± 0.4 | 32.5 ± 0.4 |
| trimethylsilyl | 87.0 ± 0.6 | 38.3 ± 0.6 |
| methyl | 87.2 ± 0.3 | 36.9 ± 0.3 |
| methoxy | 87.4 ± 0.4 | 34.2 ± 0.4 |
| fluoro | 87.5 ± 0.4 | 32.5 ± 0.3 |
| ethyl | 87.6 ± 0.4 | 37.2 ± 0.4 |
| chloro | 87.7 ± 0.4 | 33.6 ± 0.4 |
| bromo | 88.3 ± 0.3 | 34.4 ± 0.3 |
| fluoromethyl | 88.5 ± 0.4 | 36.5 ± 0.4 |
| dihydroxyboryl | 88.7 ± 0.5 | 38.3 ± 0.5 |
| difluoromethyl | 88.7 ± 0.5 | 35.9 ± 0.5 |
| H | 88.8 ± 0.3 | 38.1 ± 0.3 |
| chloromethyl | 88.8 ± 0.4 | 35.8 ± 0.4 |
| trifluoromethyl | 89.3 ± 0.6 | 35.3 ± 0.6 |
| trifluoromethoxy | 89.3 ± 0.6 | 33.2 ± 0.6 |